Calculated reactions, lowest barriers found (electronic energies, gas phase; relative to separate molecules; ±0.04 eV)

reaction, barrier, reaction energy (eV)
CSC(O)C=S.NCOC1=NC1>>CS[C@H](C=S)O[C@@]1(OCN)CN1  1.48  -0.69